Calculated reaction energies (electronic energies, gas phase; reactants and products apart; closed-shell steps only; from a machine-learned potential, ±3 kJ/mol)

reaction, reaction energy (kJ/mol)
C=C=CNNC.O=C1OC[SiH2]1 -> C=C=CNN(C)[SiH2]COC=O | -160
C=C=CNNC.O=C1OC[SiH2]1 -> C=C=CNN(C)C(=O)[SiH2]CO | -110
C=C=CNNC.O=C1OC[SiH2]1 -> C=C=CNN(C)C1(O)OC[SiH2]1 | -8
C=C=CNNC.O=C1OC[SiH2]1 -> CNN/C=C1\C[SiH2]CO1.[C-]#[O+] | -149
C=C=CNNC.O=C1OC[SiH2]1 -> C#C[C@@H](NNC)O[C@H]1OC[SiH2]1 | 51
CC#COC(S)(Cl)CC -> CC=C=O.CCC(=S)Cl | -77
CC#COC(S)(Cl)CC -> C/C=C(\S)Cl.CC=C=O | -48
CC#COC(S)(Cl)CC -> CC#COC(=S)CC.Cl | 24
CC#COC(S)(Cl)CC -> CC#CO/C(S)=C\C.Cl | 77
CC#COC(S)(Cl)CC -> CC#CO.CCC(=S)Cl | 45
CC(=N)C(C)C(C)C -> C/C=C(/C)N.C=CC | 113
CC(=N)C(C)C(C)C -> C=C(N)C(C)C(C)C | 20
CC(=N)C(C)C(C)C -> C/C(N)=C(/C)C(C)C | 16
CC(=N)C(C)C(C)C -> C[C@@H]1C[C@@](C)(N)[C@H]1C | 35
CC(=N)C(C)C(C)C -> CC#N.CCC(C)C | 22
CC(=N)C(C)C(C)C -> C.CC(C)C(C)C#N | 7
CC(=N)C(C)C(C)C -> C=C=N.CCC(C)C | 139